Lowest calculated barriers found (gas phase, electronic energies; products apart; closed-shell steps only)

From FN1NC2=C1NC=C=C2
- N=C1C=C=CN/C1=N\F: activation energy 57 ± 3 kJ/mol; ΔE -186 ± 3 kJ/mol  (ring opening)


From C=CCNC(C)OC
- C=CC/N=C\C.CO: activation energy 226 ± 2 kJ/mol; ΔE 69 ± 2 kJ/mol  (loss of methanol)
- C=CC/N=C/C.CO: activation energy 237 ± 2 kJ/mol; ΔE 56 ± 2 kJ/mol  (loss of methanol)
- C=CCNC=C.CO: activation energy 240 ± 2 kJ/mol; ΔE 73 ± 2 kJ/mol  (loss of methanol)
- C.C=CCNC(C)=O: activation energy 416 ± 3 kJ/mol; ΔE -89 ± 2 kJ/mol  (loss of methane)
- C.C=CC/N=C/OC: activation energy 426 ± 2 kJ/mol; ΔE 28 ± 2 kJ/mol  (loss of methane)


From CCOC(=O)CSC
- C=C.CSCC(=O)O: activation energy 227 ± 2 kJ/mol; ΔE 78 ± 2 kJ/mol  (loss of ethylene)
- C=C(O)OCC.C=S: activation energy 242 ± 2 kJ/mol; ΔE 209 ± 2 kJ/mol
- CCO.CSC=C=O: activation energy 314 ± 2 kJ/mol; ΔE 168 ± 2 kJ/mol  (loss of ethanol)
- C=O.CSCC(C)=O: activation energy 399 ± 2 kJ/mol; ΔE 126 ± 2 kJ/mol  (loss of formaldehyde)


From CC1=CC[C@@]1(C)[C@@H](C)Cl
- C=C/C(C)=C(/C)C(C)Cl: activation energy 160 ± 3 kJ/mol; ΔE -20 ± 3 kJ/mol  (ring opening)
- C=C/C(C)=C(\C)C(C)Cl: activation energy 175 ± 3 kJ/mol; ΔE -21 ± 3 kJ/mol  (ring opening)
- CC1=CC[C@@](C)(Cl)[C@@H]1C: activation energy 211 ± 3 kJ/mol; ΔE -98 ± 3 kJ/mol
- C=CCl.CC1=C(C)CC1: activation energy 258 ± 3 kJ/mol; ΔE 118 ± 3 kJ/mol
- C=C=CC[C@@H](C)[C@@H](C)Cl: activation energy 418 ± 3 kJ/mol; ΔE 39 ± 3 kJ/mol


From NC(=O)c1ccc([N+](=O)[O-])cc1
- NC(=O)c1ccc(ON=O)cc1: activation energy 267 ± 4 kJ/mol; ΔE 3 ± 4 kJ/mol  ([1,2] shift of a group)
- NC(=O)C1=CC2O[N+]([O-])=C2C=C1: activation energy 275 ± 4 kJ/mol; ΔE 233 ± 4 kJ/mol  (ring closure (ring of 4))
- N=C=O.O=[N+]([O-])c1ccccc1: activation energy 346 ± 4 kJ/mol; ΔE 69 ± 4 kJ/mol  (loss of isocyanic acid)


From C/N=C(/S)C(=N)C(C)N
- C/N=C1/S[C@@]1(N)[C@H](C)N: activation energy 72 ± 3 kJ/mol; ΔE 11 ± 3 kJ/mol
- CNC(=S)C(=N)C(C)N: activation energy 97 ± 3 kJ/mol; ΔE -59 ± 3 kJ/mol  ([1,3] hydrogen shift)
- C=N/C(S)=C(\N)C(C)N: activation energy 143 ± 3 kJ/mol; ΔE -18 ± 3 kJ/mol  ([1,5] hydrogen shift)
- C=CN.CNC(S)=C=N: activation energy 284 ± 3 kJ/mol; ΔE 177 ± 3 kJ/mol
- C=CC(=N)/C(S)=N\C.N: activation energy 321 ± 3 kJ/mol; ΔE 72 ± 3 kJ/mol  (loss of ammonia)


From CC(O)C(Cl)Cl
- C/C(O)=C\Cl.Cl: activation energy 258 ± 2 kJ/mol; ΔE 61 ± 2 kJ/mol  (loss of hydrogen chloride)
- CC(Cl)C=O.Cl: activation energy 267 ± 2 kJ/mol; ΔE 35 ± 2 kJ/mol  (loss of hydrogen chloride)
- C[C@@H]1O[C@H]1Cl.Cl: activation energy 271 ± 2 kJ/mol; ΔE 116 ± 2 kJ/mol  (loss of hydrogen chloride)
- C[C@@H](Cl)[C@@H](O)Cl: activation energy 277 ± 2 kJ/mol; ΔE -15 ± 2 kJ/mol
- CC=C(Cl)Cl.O: activation energy 309 ± 2 kJ/mol; ΔE 65 ± 2 kJ/mol  (loss of water)
- C=CC(Cl)Cl.O: activation energy 314 ± 2 kJ/mol; ΔE 74 ± 2 kJ/mol  (loss of water)
- CC(=O)C(Cl)Cl.[H][H]: activation energy 392 ± 2 kJ/mol; ΔE 109 ± 2 kJ/mol  (loss of hydrogen)
- CC=O.ClCCl: activation energy 395 ± 2 kJ/mol; ΔE 75 ± 2 kJ/mol  (loss of acetaldehyde)
- C.O=CC(Cl)Cl: activation energy 402 ± 9 kJ/mol; ΔE 74 ± 2 kJ/mol  (loss of methane)


From CC[C@@H]1C(=O)[C@H](C)P1C
- C=PC(CC)/C(O)=C/C: activation energy 201 ± 3 kJ/mol; ΔE 106 ± 3 kJ/mol


From OCC1=NC=CCC1
- O=CC1CCC=CN1: activation energy 172 ± 2 kJ/mol; ΔE -5 ± 2 kJ/mol
- OCC1=CCCC=N1: activation energy 196 ± 2 kJ/mol; ΔE 15 ± 2 kJ/mol  ([1,5] hydrogen shift)
- C=C/C=N\C(=C)CO: activation energy 220 ± 2 kJ/mol; ΔE 103 ± 2 kJ/mol  (ring opening)
- OC[C@@H]1N=C[C@@H]2C[C@@H]21: activation energy 279 ± 2 kJ/mol; ΔE 54 ± 2 kJ/mol
- OCC1=CCC2CN12: activation energy 314 ± 3 kJ/mol; ΔE 99 ± 2 kJ/mol
- C1=CN=CCC1.C=O: activation energy 435 ± 2 kJ/mol; ΔE 111 ± 2 kJ/mol  (loss of formaldehyde)


From C=C(O)C(O)(F)CN
- C=C(O)C(=O)CN.F: activation energy 172 ± 2 kJ/mol; ΔE 39 ± 2 kJ/mol  (loss of hydrogen fluoride)
- C=C(O)/C(O)=C/N.F: activation energy 218 ± 2 kJ/mol; ΔE 64 ± 2 kJ/mol  (loss of hydrogen fluoride)
- C[C@@]1(O)O[C@@]1(F)CN: activation energy 238 ± 2 kJ/mol; ΔE 41 ± 2 kJ/mol
- CC(=O)C(O)(F)CN: activation energy 257 ± 2 kJ/mol; ΔE -47 ± 2 kJ/mol  ([1,3] hydrogen shift)
- C/C(O)=C(\O)F.C=N: activation energy 261 ± 2 kJ/mol; ΔE 147 ± 2 kJ/mol


From O=C(Cl)C1=C2CC21
- C=C1C=C1C(=O)Cl: activation energy 157 ± 2 kJ/mol; ΔE -79 ± 2 kJ/mol  (ring opening)
- O=C(Cl)C1=CC=C1: activation energy 210 ± 2 kJ/mol; ΔE -76 ± 2 kJ/mol
- Cl.O=C=C1C2=CC12: activation energy 216 ± 2 kJ/mol; ΔE 149 ± 2 kJ/mol  (loss of hydrogen chloride)


From CC/N=C(\CN)CNN
- C=C(CN)NCC.N=N: activation energy 190 ± 3 kJ/mol; ΔE 79 ± 3 kJ/mol
- CCN/C(=C/NN)CN: activation energy 270 ± 3 kJ/mol; ΔE 5 ± 3 kJ/mol  ([1,3] hydrogen shift)
- CC/N=C(/C=N)CN.N: activation energy 279 ± 3 kJ/mol; ΔE -58 ± 3 kJ/mol  (loss of ammonia)